Easiest reactions found, calculated (gas phase, no zero-point energy; reactants and products apart; closed-shell steps only)

reaction, reaction energy, barrier (kcal/mol)
CB1C(F)=C1F.CC(F)(S)NO>>C[B-]12C(F)C1(F)[S+]2C(C)(F)NO,-9.8 ± 0.8,54.1 ± 0.8
OC1=C(C#CCF)CC1>>O=C1CCC1=C=CCF,-10.2 ± 0.6,35.9 ± 0.6
OC1=C(C#CCF)CC1>>CCC(=C=O)C#CCF,-8.2 ± 0.6,77.3 ± 0.6
OC1=C(C#CCF)CC1>>OC1CCC1=C=C=CF,15.7 ± 0.6,78.5 ± 0.6
OC1=C(C#CCF)CC1>>O[C@]12C[C@@H]1C2=C=CCF,37.6 ± 0.6,87.0 ± 0.6
C=COC(C)(C=C)CN>>C/C(=C\CCC=O)CN,-16.5 ± 0.6,27.5 ± 0.6
C=COC(C)(C=C)CN>>C=C/C(C)=C/N.CC=O,-2.9 ± 0.6,43.5 ± 0.6
C=COC(C)(C=C)CN>>C=C/C(C)=C\N.CC=O,-2.0 ± 0.6,43.7 ± 0.6
C=COC(C)(C=C)CN>>C/C=C(/C)CN.C=C=O,5.1 ± 0.6,50.1 ± 0.6
C=COC(C)(C=C)CN>>C=C=C(C)CN.CC=O,17.2 ± 0.6,53.2 ± 0.6
[BH3-][O+]=S(=O)(Cl)CP(C)C>>Cl.[BH3-][O+]=S(=O)=CP(C)C,35.0 ± 0.7,61.5 ± 0.6
[BH3-][O+]=S(=O)(Cl)CP(C)C>>[BH3-][O+]=S(O)(Cl)=CP(C)C,39.8 ± 0.7,67.8 ± 0.6
[BH3-][O+]=S(=O)(Cl)CP(C)C>>CP(C)CS1(O)(Cl)=[O+][BH2-]1,30.9 ± 0.7,68.3 ± 0.7
[BH3-][O+]=S(=O)(Cl)CP(C)C>>CP(C)C[S+](O)O[BH2-]Cl,-44.4 ± 0.6,71.8 ± 0.7
[BH3-][O+]=S(=O)(Cl)CP(C)C>>C.[BH3-][O+]=S(=O)(Cl)/C=P\C,30.6 ± 0.6,82.3 ± 0.6
C=CC1SN1C>>C=C/C=[N+](/C)[S-],-7.7 ± 0.4,30.2 ± 0.4
C=CC1SN1C>>C=NS/C=C\C,-9.7 ± 0.4,39.7 ± 0.5
C=CC1SN1C>>C=C/C(S)=N\C,-17.3 ± 0.4,49.5 ± 2.0
C=CC1SN1C>>C=CC(S)N=C,-10.1 ± 0.4,55.4 ± 2.0
C=C(O)C(F)(Cl)C[SiH2]C>>C=C(O)/C(F)=C/[SiH2]C.Cl,14.2 ± 0.6,39.9 ± 0.6
C=C(O)C(F)(Cl)C[SiH2]C>>C[SiH2]C/C(F)=C(/O)CCl,1.7 ± 0.6,41.8 ± 0.6
C=C(O)C(F)(Cl)C[SiH2]C>>C=C1O[Si@H](C)C[C@@]1(F)Cl.[H][H],-11.2 ± 0.6,43.1 ± 0.6
C=C(O)C(F)(Cl)C[SiH2]C>>C[SiH2]CC(F)(Cl)C(C)=O,-11.5 ± 0.6,61.5 ± 0.7
C=C(O)C(F)(Cl)C[SiH2]C>>C[Si@H]1C[C@H](O)[C@](F)(Cl)C1,-23.0 ± 0.6,62.8 ± 0.7
C=C(O)C(F)(Cl)C[SiH2]C>>C=C(O)/C(Cl)=C/[SiH2]C.F,11.2 ± 0.6,65.3 ± 0.6
OC(F)F>>F.O=CF,7.5 ± 0.3,46.6 ± 0.3
OC(F)F>>O=C(F)F.[H][H],22.7 ± 0.3,89.9 ± 0.3
CC(C)=CCCCl>>C=CC=C(C)C.Cl,14.8 ± 0.5,59.3 ± 0.5
CC(C)=CCCCl>>CC(C)(Cl)C1CC1,4.6 ± 0.5,62.5 ± 0.5
CC(C)=CCCCl>>C=CC(=C)C.CCl,22.8 ± 0.5,78.2 ± 2.1
CC(C)=CCCCl>>CC(C)/C=C/CCl,1.8 ± 0.5,87.8 ± 0.5
C=C(O)C=C=N.NCC(=O)CP>>C=C(O)[C@H](C#N)[C@](O)(CN)CP,-31.0 ± 0.8,22.0 ± 0.8
C=C(O)C=C=N.NCC(=O)CP>>N=C1C=C(O)COC1(CN)CP,-31.7 ± 0.8,38.4 ± 0.8
CC1=C=C(N)C[C@H](C)[C@H]1Br>>CC1=CC(=N)C[C@H](C)[C@H]1Br,-42.1 ± 0.7,28.3 ± 0.7
C=NOSCO.Cc1nnc[nH]1>>C=C1NC=NN1CNOSCO,7.0 ± 0.8,40.2 ± 0.8
C=NOSCO.Cc1nnc[nH]1>>Cc1nncn1CNOSCO,-10.4 ± 0.8,56.1 ± 0.8
CC=C=CB1CO1>>CC=C=CBC=O,21.2 ± 0.5,66.2 ± 0.5
CC=C=CB1CO1>>CC#CC=BOC,14.3 ± 0.5,68.0 ± 0.5
CC=C=CB1CO1>>B1CO1.C#CC=C,40.1 ± 0.5,71.3 ± 0.6